[3,3] sigmatropic shift, calculated reaction energy and barrier (gas phase, electronic energies; from a machine-learned potential)

(reaction energy, barrier; kcal/mol)
B[C@@H]1C=C2C(=O)N2[C@H]1O → O=C1N=C1[C@H]1[BH2-][C@H]1C=[OH+]: -16.2 ± 0.6, 9.9 ± 0.6
C=NOC/C(C)=C(\N)SC → C=C(C)C(N)(CN=O)SC: +7.7 ± 0.7, 39.0 ± 0.8
C=CSSC=C → S=CCCC=S: +1.4 ± 0.4, 20.4 ± 0.4
C=CC#COC(C)C=C → C=CC(=C=O)C/C=C/C: -38.8 ± 0.4, 17.1 ± 0.4
ONC1=C(F)C(N2C=C2)C=N1 → ON[C@@]1([C@H]2C=N2)N=CC=C1F: -44.3 ± 0.8, 5.6 ± 0.8
C#CC/C=C(\Cl)ONC1=NC1 → C#CCC(C(=O)Cl)N1CC1=N: -59.1 ± 0.8, 19.1 ± 0.8